Calculated reactions, lowest barriers found (electronic energies, gas phase; reactants and products apart; closed-shell steps only; from a machine-learned potential)

NC=C=O.OP1CCCN1

| product | reaction energy (kJ/mol) | barrier (kJ/mol) | kind |
|---|---|---|---|
| N/C=C(\O)OP1CCCN1 | -79 ± 3 | 126 ± 3 | addition |
| NCC(=O)OP1CCCN1 | -171 ± 3 | 135 ± 3 | addition |
| NCC(=O)N1CCCP1O | -190 ± 3 | 159 ± 3 | addition |

C=C1CCC(CC)C1

| product | reaction energy (kJ/mol) | barrier (kJ/mol) | kind |
|---|---|---|---|
| C=C(C)CC/C=C/C | 61 ± 1 | 273 ± 1 |  |
| C=C(C)C/C=C/CC | 61 ± 1 | 345 ± 8 |  |
| C=C(C)CC(=C)CC | 56 ± 1 | 349 ± 8 |  |
| C[C@]12CC[C@H](CC1)C2 | -56 ± 1 | 389 ± 1 |  |

CCC(C)(CO)SCN

| product | reaction energy (kJ/mol) | barrier (kJ/mol) | kind |
|---|---|---|---|
| CC/C(C)=C/O.NCS | 83 ± 3 | 277 ± 3 |  |
| CC/C(C)=C\O.NCS | 83 ± 3 | 307 ± 3 |  |
| CCC(C)(CO)[NH2+]C[S-] | 93 ± 3 | 311 ± 3 | [1,3] shift of a group |
| C=O.CCC(C)SCN | 90 ± 3 | 388 ± 3 | loss of formaldehyde |
| CCC(CO)CSCN | 10 ± 3 | 397 ± 3 |  |

COC1(N)NCC(=O)O1

| product | reaction energy (kJ/mol) | barrier (kJ/mol) | kind |
|---|---|---|---|
| COC(=N)NCC(=O)O | -14 ± 3 | 100 ± 3 |  |
| CO.NC1=NCC(=O)O1 | 35 ± 3 | 194 ± 3 | loss of methanol |
| CO.N=C1NCC(=O)O1 | 51 ± 3 | 204 ± 3 | loss of methanol |
| COC(=O)CNC(N)=O | -85 ± 3 | 263 ± 3 |  |

B[C@@H](C)[C@H](C)C#C

| product | reaction energy (kJ/mol) | barrier (kJ/mol) | kind |
|---|---|---|---|
| BCCC(C)C#C | -7 ± 2 | 94 ± 2 |  |
| C[C@@H]1BC=C[C@H]1C | -191 ± 2 | 211 ± 2 |  |
| B=CC.C=C=CC | 152 ± 2 | 284 ± 2 |  |

C=C[C@@H](/C=C/C)[C@H](C)OC

| product | reaction energy (kJ/mol) | barrier (kJ/mol) | kind |
|---|---|---|---|
| C#C.CC/C=C/C(C)OC | 158 ± 2 | 309 ± 2 | loss of acetylene |
| C/C=C/[C@@H]1CCCO[C@H]1C | -108 ± 2 | 417 ± 3 |  |
| CO[C@@H](C)[C@H]1C=C[C@H](C)C1 | -75 ± 2 | 433 ± 2 |  |
| CO[C@@H](C)[C@@H]1C=C(C)CC1 | -86 ± 2 | 435 ± 2 |  |